Calculated reaction energies (gas phase, electronic energies; relative to separate molecules; products apart, ions in contact; closed-shell steps only; ±0.6 kcal/mol)

reaction, reaction energy (kcal/mol)
NC1=N[C@H](N)CC[C@H]1Cl>>N.NC1=C(Cl)CCC=N1  +21
NC1=N[C@H](N)CC[C@H]1Cl>>N=C1N[C@H](N)CC[C@H]1Cl  +2
NC1=N[C@H](N)CC[C@H]1Cl>>NC1=CCCC(=[NH2+])N1.[Cl-]  -9
NC1=N[C@H](N)CC[C@H]1Cl>>N=CCCC(Cl)C(=N)N  +16
NC1=N[C@H](N)CC[C@H]1Cl>>NC1=C(Cl)CCC(N)N1  +7
NC1=N[C@H](N)CC[C@H]1Cl>>N=C(N)C(Cl)C/C=C\N  +16
O=C1C[C@H](S)O[C@@H](Br)O1>>O=C(CC=S)OC(O)Br  +8
C=C(C)C(C)(O)C(N)=O>>C=C(C)C(C)(O)C(=N)O  +13
C=C(C)C(C)(O)C(N)=O>>C=C1C[C@](N)(O)[C@@]1(C)O  +31
C=C(C)C(C)(O)C(N)=O>>C=C(C)C(=C)C(N)=O.O  +15
C=C(C)C(C)(O)C(N)=O>>C.C=C(C)C(=O)C(N)=O  +10
C=CNSNC.C=NC(=C)F>>C=C(F)NCC/C=N/SNC  -24
C=CNSNC.C=NC(=C)F>>C=NC(C)(F)C/C=N\SNC  -31
O[C@H]1NN=C[C@@]2(CN2)[C@@H]1O>>N/N=C\[C@]1([C@H](O)C=O)CN1  +11
O[C@H]1NN=C[C@@]2(CN2)[C@@H]1O>>N=NC[C@]1([C@H](O)C=O)CN1  +21
O[C@H]1NN=C[C@@]2(CN2)[C@@H]1O>>O.O[C@@H]1C=NN=C[C@@]12CN2  +23
O[C@H]1NN=C[C@@]2(CN2)[C@@H]1O>>CNC1=CN=N[C@H](O)[C@H]1O  -4
O[C@H]1NN=C[C@@]2(CN2)[C@@H]1O>>O=CN/N=C\C1(CO)CN1  +6
N=C1CC1(O)CBr>>C=C(N)C(=O)CBr  -34
N=C1CC1(O)CBr>>N[C]CC(=O)CBr  +2
N=C1CC1(O)CBr>>Br.N=C1CCC1=O  -10